Calculated reaction energies (electronic energies, gas phase; products apart; machine-learned potential, ±3 kJ/mol)

COC[N:3](C1CC1)[C:2](=O)[OH:1] → COC[NH:3]C1CC1.O=[C:2]=[O:1] (loss of carbon dioxide): broken O1–H4, C2–N3; formed N3–H4; ΔE = 13 kJ/mol

COCN(C(=O)O)[CH:1]1[CH2:2][CH2:3]1 → COCN(C(=O)O)[CH2:1][CH:2]=[CH2:3] (rearrangement): broken C1–C3, C2–H4; formed C1–H4; ΔE = -20 kJ/mol

COCN(C(=O)O)[CH:1]1[CH2:2][CH2:3]1 → COCN(C(=O)O)[C:1](=[CH2:2])[CH3:3] (rearrangement): broken C1–H4, C2–C3; formed C3–H4; ΔE = -29 kJ/mol

O=C(O)N(C1CC1)[CH2:1][O:2][CH3:3] → O=C(O)N(C1CC1)[CH3:1].[O:2]=[CH2:3] (loss of formaldehyde): broken C1–O2, C3–H4; formed C1–H4; ΔE = 59 kJ/mol

O=[C:2]([OH:1])[N:3](Br)c1ccc(F)cc1 → Fc1ccc([NH:3]Br)cc1.O=[C:2]=[O:1] (loss of carbon dioxide): broken O1–H4, C2–N3; formed N3–H4; ΔE = -25 kJ/mol

O=[C:2]([OH:1])[N:3](Br)c1ccc(F)c[cH:4]1 → FC1=C[CH2:4]/C(=[N:3]/Br)C=C1.O=[C:2]=[O:1] (loss of carbon dioxide): broken O1–H5, C2–N3; formed C4–H5; ΔE = 58 kJ/mol

O[C:1](=[O:2])[N:3](c1ccc(F)c[cH:4]1)[Br:5] → O[C@@:1]1([Br:5])[O:2][C@H:4]2C=C(F)C=CC2=[N:3]1 (rearrangement): broken N3–Br5; formed C1–Br5, O2–C4; ΔE = 75 kJ/mol

O=C(N(Br)[c:2]1ccc(F)c[cH:3]1)[OH:1] → O=C1N(Br)[C@H:2]2C=CC(F)=C[C@@H:3]2[O:1]1 (rearrangement): broken O1–H4; formed O1–C3, C2–H4; ΔE = 134 kJ/mol